Isomers, calculated energies in kcal/mol (gas phase, electronic energies; best shapes found; ±0.3 kcal/mol)

CSCC#N < [C-]#[N+]CSC < CSC1C=N1 < CS[C]C=N
0.0, 22.8, 42.0, 58.1